Calculated reactions, lowest barriers found (gas phase, electronic energies; products apart; from a machine-learned potential, ±3 kJ/mol)

Reactions of C=C(N)[C@]1(CO)[C@@H](C)[C@@]1(O)F

| product | reaction energy (kJ/mol) | barrier (kJ/mol) |
|---|---|---|
| C/C(N)=C(/CO)C(C)C(=O)F | -111 | 103 |
| C=C(N)[C@@]1(CO)C(=O)[C@@H]1C.F | +96 | 231 |
| C=C(N)C(CC)(CO)C(=O)F | -105 | 287 |
| CC(=N)[C@]1(CO)[C@@H](C)[C@@]1(O)F | 0 | 292 |

* * *

Reactions of N=C1CC2=C(C2)S1

| product | reaction energy (kJ/mol) | barrier (kJ/mol) |
|---|---|---|
| C=C1C/C1=[S+]/[C-]=N | +156 | 192 |
| N#CCC1=C(S)C1 | -60 | 194 |
| C=C1C=CC(=N)S1 | -243 | 221 |
| N=C/C=C1/CC1=S | -20 | 256 |

* * *

Reactions of COC1=NCC(C)=C1N(C)C

| product | reaction energy (kJ/mol) | barrier (kJ/mol) |
|---|---|---|
| COC1=C(N(C)C)C(C)C=N1 | +54 | 160 |